Computed reactions and their energies (electronic energies, gas phase; reactants and products apart; closed-shell steps only; machine-learned potential, ±0.02 eV)

Reactions of CCO.O=C/C=C\Br
* CCOC(O)/C=C\Br, energy change -0.49 eV  (addition)
* CCOC(Br)CC=O, energy change -0.92 eV  (addition)
* O/C=C\C(Br)CCO, energy change -0.81 eV  (addition)
* CCOC(C=O)CBr, energy change -0.69 eV  (addition)

Reactions of CC(=O)NCN.O
* CC(O)(O)NCN, energy change 0.25 eV  (addition)

Reactions of CCC1(C)CCC(=O)C1=O
* C=C.CC1=C(O)C(=O)CC1, energy change 0.82 eV  (loss of ethylene)
* C/C=C(\C)CCC(=O)C=O, energy change 0.82 eV
* C/C=C(/C)CCC(O)=C=O, energy change 1.66 eV
* C[C@@]12CCO[C@]1(C=O)CC2, energy change 0.85 eV

Reactions of COC1(N)CCSC1=O
* CO.N=C1CCSC1=O, energy change 0.76 eV  (loss of methanol)
* CO.NC1=CCSC1=O, energy change 0.49 eV  (loss of methanol)
* C=O.NC1=C(O)SCC1, energy change 1.47 eV  (loss of formaldehyde)
* CO[C@@]12CCS[C@]1(O)N2, energy change 1.46 eV
* CN.O=C1CCSC1=O, energy change 0.69 eV  (loss of methylamine)
* COC(N)(C=O)CC=S, energy change 1.46 eV
* CCSC(=O)C(=N)OC, energy change 0.29 eV